Calculated reactions (electronic energies, gas phase; relative to separate molecules; ±4 kJ/mol)

C/[CH:3]=C(/O)[PH:4]C.NC(S)N=[C:2]=[CH2:1] → C[C@H:3](/C(O)=[P:4]/C)/[C:2](=N\[C@@H](N)S)[CH3:1] (addition): broken P4–H5; formed C1–H5, C2–C3; activation energy 124 kJ/mol, energy change -151 kJ/mol

C=C=NC(N)[SH:1].CP/[C:3](O)=[CH:2]\C → C=C=N[C@@H](N)[S:1][C@H:2](C)[C@H:3](O)PC (addition): broken S1–H4; formed S1–C2, H4–C3; activation energy 205 kJ/mol, energy change -78 kJ/mol